Calculated relative energies of isomers, kJ/mol (gas phase, electronic energies; best shapes found)

CC[C@@H]1C(C)=C(C=S)C[C@@H]1C < C=C1/C(=C\S)C[C@H](C)[C@@H]1CC < CC[C@H]1[C@@H](C)C[C@@]2(C=S)C[C@@H]12 < C[C@@H]1[C@H]2[C@@H](C)C/C(=C/S)[C@]21C
0, 34 ± 3, 59 ± 3, 66 ± 3

---

CC(=C/NC=O)/C=C/O < CC1=CN[C@@H](O)[C@@H]1C=O < CC(C=N)C(C=O)C=O < C/C(=C/N)C(C=O)C=O < C[C@@]12C=N[C@@H](O)[C@@H]1[C@@H]2O < C=C1[C@H]2[C@@H](O)[C@@H]1N[C@H]2O
0, 8 ± 3, 38 ± 3, 43 ± 3, 68 ± 3, 140 ± 3

---

C/C=C/C(F)=C\F ≈ C=C/C=C(/F)CF < F/C=C(/F)C1CC1
0, 0, 42 ± 2

---

[N-]=[N+]=NCC(=O)O < N=N/N=C\C(=O)O < C=N/N=N\C(=O)O < [NH-][N+]1=NCC(=O)O1 < C=C(O)ON=[N+]=[N-]
0, 79 ± 2, 83 ± 2, 197 ± 2, 289 ± 2

---

CN=C=C=C(C)SC=O < C=C(C#CNC)SC=O < C=C=C=C(NC)OC=S
0, 12 ± 3, 69 ± 3

---

CC1=CC(=O)C1CC=O < C=C(C=C=O)CCC=O < C=C/C=C(O)\C=C\C=O < C=C1C=C(O)C1CC=O < C=C1[C@@H]2C[C@@H](O)[C@H]1C2=O < C=C1[C@@H]2CCO[C@H]1C2=O < C=C=C/C(O)=C/CC=O < O[C@@]12C=C3C[C@@H](C[C@@H]31)O2
0, 3 ± 2, 11 ± 2, 39 ± 2, 44 ± 2, 71 ± 2, 79 ± 2, 159 ± 2

---

CC1=C(N)C(=O)SC1 < C=C(CS)C(N)=C=O < CC(=C=N)CS[C]O
0, 193 ± 2, 352 ± 2

---

C=CC1=CCN(C)C1 < C=C1CCC1/C=N/C < CN1CC2=CCC2C1 < CN(C)CC1=CC=C1
0, 54 ± 2, 97 ± 2, 269 ± 2

---

C=C1CCSN=N1 < N=N[C@@H]1C[C@H]1C=S < C=CC(=C)/N=[NH+]\[S-] < C1SNN=C2CC12
0, 75 ± 2, 91 ± 2, 123 ± 2

---

CCC1(F)CNNC(=O)O1 < CCC(=O)CNNC(=O)F < CCC(F)(C=N)OC(=N)O < C/C=C(\F)CNNC(=O)O < CCC1(F)CNN=C(O)O1 < CCC(O)(F)CNN=C=O < CC[C@@]1(F)CN2N[C@@]2(O)O1 < CCC1(F)[CH-]N[NH2+]C(=O)O1
0, 19 ± 3, 24 ± 3, 51 ± 3, 54 ± 3, 82 ± 3, 128 ± 3, 357 ± 3